Substituent effects on [R]CN with 1,3-butadiene (addition), calculated (electronic energies, gas phase; relative to separate molecules; closed-shell steps only; lowest routes found; ±0.5 kcal/mol)

R = methyl: C=CC=C.CCN → C=CC(C)NCC

R,barrier relative to R = H / kcal/mol,reaction energy / kcal/mol
methyl,0.9,-17.0
dimethylamino,5.1,-15.7
fluoro,9.9,-14.6
H,0.0,-16.4
cyclopropyl,3.7,-16.4
fluoromethyl,1.7,-16.1
(R = H: 53.0 kcal/mol)